Isomers, calculated energies in kJ/mol (gas phase, no zero-point energy; best shapes found; from a machine-learned potential, ±2 kJ/mol)

isomer,energy
CO[C@@]1([C@H](S)Cl)S[C@@H]1N,0
CO/C(=C(\S)Cl)C(N)S,17
CO/C(=C(\S)Cl)C([NH3+])[S-],95

isomer,energy
O=C1OC[C@@H](CCO)[C@H]1CCO,0
OCC[C@@H]1CO[C@]2(O)OCC[C@H]12,21
C=C(CCO)C(CCO)C(=O)O,36

isomer,energy
N=C(BON)C(=O)S,0
N=C(BS)C(=O)ON,17
NOBC(=C=O)NS,75
NOB/C(C=O)=[NH+]/[S-],77

isomer,energy
CCOc1ccco1,0
C=C=CC(=O)OCC,34
C#C/C=C(\O)OCC,124
C=C1C=C(OCC)O1,152
C=C=C=C(O)OCC,172